[R]CC=N[OH2+] (loss of water): computed barriers for 16 substituents R (gas phase, electronic energies; products in contact; lowest routes found; ±0.5 kcal/mol)

R = difluoromethyl: [OH2+]/N=C/CC(F)F → C#[N+]CC(F)F.O

| R | barrier relative to R = H (kcal/mol) | reaction energy (kcal/mol) |
|---|---|---|
| mercapto | -16.1 | -45.6 |
| trifluoromethyl | -4.6 | -44.0 |
| hydroxymethyl | -14.4 | -47.6 |
| carbamoyl | -8.9 | -44.5 |
| cyclobutyl | -17.2 | -49.5 |
| difluoromethyl | -7.3 | -44.9 |
| methyl | -13.8 | -49.5 |
| 2-hydroxyethyl | -6.5 | -41.1 |
| formyl | -9.1 | -45.4 |
| propynyl | -15.8 | -46.2 |
| methoxy | -21.6 | -50.5 |
| chloro | -9.8 | -44.4 |
| fluoro | -10.9 | -47.1 |
| cyclopropyl | -17.2 | -49.3 |
| methoxymethyl | -11.2 | -47.7 |
| H | 0.0 | -39.0 |
(R = H: 22.6 kcal/mol)